Isomers, calculated energies in kJ/mol (gas phase, no zero-point energy; best shapes found; machine-learned potential)

CSCOC(=O)OCC=O < CSCOC1OCC(=O)O1 < CSCOC(=O)O/C=C/O < CSCOC1(O)OC=CO1 < CSCOC1(O)OCC1=O
0, 4 ± 3, 44 ± 3, 80 ± 3, 113 ± 3

COC(=O)OCSC < COC(=O)CSCO < COC1(O)CSCO1
0, 16 ± 2, 47 ± 2

NC1(CP)CNC(CO)=N1 < N[C@]12CN[C@](CO)(N1)PC2 < N=C(CP)CNC(=N)CO
0, 9 ± 3, 44 ± 3

C=C(Cl)/C=C/C < C=CC(Cl)C=C < C=C=C(C)CCl < C=C1[C@H](C)[C@H]1Cl < CC1C=C1CCl
0, 31 ± 2, 62 ± 2, 98 ± 2, 151 ± 2

COC(=O)OCc1ccc(N)cc1 < COC(=O)OCC1=CCC(=N)C=C1 < C=C1C=CC(N)=CC1OC(=O)OC
0, 116 ± 4, 121 ± 4

COC(=O)OCB(O)O < COB(O)COC(=O)O < COC(=O)OB(O)CO < COC1(O)OCB(O)O1 < CO[C@]1(O)O[C@@H]1B(O)O
0, 25 ± 3, 31 ± 3, 67 ± 3, 144 ± 3